Computed reactions and barriers (gas phase, electronic energies; products apart; ±0.5 kcal/mol)

C[C@H]1C[C@@H]1[O:1][CH2:2][SH:3]>>C[C@H]1C[C@@H]1[OH:1].[CH2:2]=[S:3]
broken O1-C2, S3-H4; formed O1-H4
barrier 41 kcal/mol, ΔE 20 kcal/mol